Loss of water, calculated (gas phase, electronic energies; products apart; closed-shell steps only)

barrier, reaction energy in kcal/mol
COC(C)(O)O → COC(C)=O.O: 38.4 ± 0.3, -4.3 ± 0.2
C=CCCC(O)(O)C(C)C → C=CCCC(=O)C(C)C.O: 44.6 ± 0.4, +7.3 ± 0.4
C=CCCC(O)(O)c1ccc(Cl)cc1 → C=CCCC(=O)c1ccc(Cl)cc1.O: 45.4 ± 1.0, +5.7 ± 1.0
CCC(C)(O)O → CCC(C)=O.O: 45.7 ± 0.2, +7.8 ± 0.2
C#CC(O)(O)Cc1ccc(Cl)cc1 → C#CC(=O)Cc1ccc(Cl)cc1.O: 45.7 ± 0.9, +8.4 ± 0.9
OC(O)(CC(F)(F)F)c1ccccc1 → O.O=C(CC(F)(F)F)c1ccccc1: 45.8 ± 1.0, +7.3 ± 1.0
OCCC(O)(O)Cc1ccco1 → O.O=C(CCO)Cc1ccco1: 46.0 ± 0.5, +8.5 ± 0.5
OC(O)CC1CC1 → O.O=CCC1CC1: 46.9 ± 0.3, +11.3 ± 0.3
OC(O)CC(F)(F)F → O.O=CCC(F)(F)F: 47.1 ± 0.6, +12.0 ± 0.6
OC1NCON1 → C1=NOCN1.O: 47.1 ± 0.4, +4.0 ± 0.4
CC(=O)CC(C)(O)O → CC(=O)CC(C)=O.O: 48.6 ± 0.3, +11.3 ± 0.3
C=CC(C)C(=O)OC(O)O → C=CC(C)C(=O)OC=O.O: 48.7 ± 0.4, +12.5 ± 0.4
CN(O)C1CONC1=S → C/N=C1\CONC1=S.O: 57.0 ± 0.6, -20.3 ± 0.6
C=CCC(O)(O)CC → C=C/C=C(/O)CC.O: 67.7 ± 0.3, +16.1 ± 0.3
CC(O)(O)CO → C/C(O)=C/O.O: 67.8 ± 0.3, +19.5 ± 0.2
CC(O)(O)Cc1ccccc1 → C/C(O)=C\c1ccccc1.O: 69.5 ± 0.4, +18.7 ± 0.4
COCC(O)(O)C(=O)OC → CO/C=C(\O)C(=O)OC.O: 70.3 ± 0.4, +11.9 ± 0.4
CC(C)(C)C(O)(O)CCO → CC(C)(C)/C(O)=C/CO.O: 70.5 ± 0.4, +16.9 ± 0.4
CC(O)(O)CC#N → C=C(O)CC#N.O: 72.0 ± 0.5, +20.8 ± 0.5
COCC(C)(O)O → CO/C=C(/C)O.O: 74.2 ± 0.3, +16.8 ± 0.3
C=CC(O)(O)CCC → C=C=C(O)CCC.O: 75.0 ± 0.3, +31.3 ± 0.3
CC(O)(O)C1CO1 → C/C(O)=C1\CO1.O: 76.9 ± 0.3, +31.4 ± 0.3
CC(=O)NCC(O)(O)O → CC(=O)NC=C(O)O.O: 77.1 ± 0.7, +21.8 ± 0.6
OC(O)(Cl)CCF → O.O/C(Cl)=C\CF: 78.0 ± 0.5, +24.8 ± 0.5
CC/C(O)=C/CCS → CC=C=CCCS.O: 88.2 ± 0.6, +31.5 ± 0.6